Computed reactions, easiest found (gas phase, no zero-point energy; reactants and products apart)

Start: C=C=O.O

| product | reaction energy (kcal/mol) | barrier (kcal/mol) |
|---|---|---|
| C=C(O)O | -10.5 ± 0.2 | 37.2 ± 0.2 |
| CC(=O)O | -37.4 ± 0.2 | 41.5 ± 0.2 |
| CO.[C-]#[O+] | -6.9 ± 0.2 | 70.1 ± 0.2 |
| O=CCO | -9.8 ± 0.2 | 77.4 ± 0.2 |


Start: C=CC=C=O.Cl

| product | reaction energy (kcal/mol) | barrier (kcal/mol) |
|---|---|---|
| C/C=C\C(=O)Cl | -27.2 ± 0.4 | 18.2 ± 0.4 |
| C=CCC(=O)Cl | -24.6 ± 0.4 | 20.9 ± 0.4 |
| CC(Cl)C=C=O | -16.9 ± 0.4 | 25.8 ± 0.4 |
| C=C/C=C(/O)Cl | -10.5 ± 0.4 | 38.3 ± 0.4 |
| O=C=CCCCl | -15.2 ± 0.4 | 46.6 ± 0.4 |


Start: C=C(C)C1(F)CN1O

| product | reaction energy (kcal/mol) | barrier (kcal/mol) |
|---|---|---|
| CC(C)=C(F)CN=O | -8.3 ± 0.6 | 26.2 ± 0.6 |
| CC(C)=C(F)/C=N/O | -25.5 ± 0.6 | 43.0 ± 2.1 |
| C=C(C)C(C)(F)N=O | -11.4 ± 0.6 | 53.7 ± 2.1 |
| CC1(C)ON2CC21F | +2.2 ± 0.6 | 62.9 ± 0.6 |
| C=C(C)C1(F)C=N1.O | -16.2 ± 0.6 | 67.5 ± 0.6 |
| C=C(C)C1=CN1O.F | +34.4 ± 0.6 | 80.9 ± 0.6 |